Calculated reactions, lowest barriers found (electronic energies, gas phase; relative to separate molecules; products apart, ions in contact; closed-shell steps only; from a machine-learned potential, ±0.03 eV)

CN(C)C.N#CCO
- C=O.C[NH+](C)C.[C-]#N: barrier 1.04 eV, energy change 0.80 eV
- CNC.COCC#N: barrier 2.98 eV, energy change 0.24 eV
- C/N=C(/CO)N(C)C: barrier 3.06 eV, energy change -0.49 eV
- CN(C)CC(=N)CO: barrier 3.79 eV, energy change -0.64 eV

* * *

CN(C)C.CN(C)CC#N
- CN(C)C.CN(C)C=C=N: barrier 1.65 eV, energy change 1.26 eV

* * *

CN(C)C.N#CCC(F)(F)F
- CN(C)CC(=N)CC(F)(F)F: barrier 2.89 eV, energy change -0.51 eV
- C/N=C(/CC(F)(F)F)N(C)C: barrier 3.23 eV, energy change -0.34 eV
- CN(C)CF.N#CCC(F)F: barrier 4.00 eV, energy change 0.19 eV

* * *

CN(C)C.COC(=O)CC#N
- CO/C([O-])=C/C#N.C[NH+](C)C: barrier 0.39 eV, energy change -0.03 eV

* * *

CN(C)C.C[Si](C)(C)CC#N
- CN(C)C.C[Si](C)(C)C=C=N: barrier 1.25 eV, energy change 0.97 eV

* * *

CP(C)C.N#CCCCO
- CP(C)CC(=N)CCCO: barrier 4.21 eV, energy change -0.18 eV